[1,2] hydrogen shift, calculated (electronic energies, gas phase; closed-shell steps only; machine-learned potential, ±0.6 kcal/mol)

(barrier, reaction energy; kcal/mol)
C/C(=N\O)[Si](C)(C)C>>C/C(=[NH+]\[O-])[Si](C)(C)C  54.2  7.9
C/C(=N/O)c1ccc(C#N)cc1>>C/C(=[NH+]/[O-])c1ccc(C#N)cc1  54.9  7.2
O/N=C\CC(F)F>>[O-]/[NH+]=C\CC(F)F  56.0  9.1
CC(C)C/C(C#N)=N/O>>CC(C)C/C(C#N)=[NH+]/[O-]  58.1  11.2
CSC/C(=N\O)OC(F)(F)F>>CSC/C(=[NH+]\[O-])OC(F)(F)F  59.3  17.1
C#CC1=NCSC1>>C#C[C-]1CSC=[NH+]1  67.7  30.5